Computed reactions and their energies (gas phase, electronic energies; relative to separate molecules; products apart, ions in contact; closed-shell steps only)

From C=C(NC)OC[SiH2]C

| product | reaction energy (kcal/mol) | kind |
|---|---|---|
| C/N=C(/C)OC[SiH2]C | -6.4 ± 0.6 | [1,3] hydrogen shift |
| C=C(NC)O[SiH2]CC | -33.8 ± 0.6 |  |
| C=C(O)NC.C=[SiH]C | +28.5 ± 0.6 |  |

From BO.CF

| product | reaction energy (kcal/mol) | kind |
|---|---|---|
| OBCF.[H][H] | +1.7 ± 0.3 |  |
| C[OH+][BH2-]F | -13.0 ± 0.3 |  |
| C.OBF | -61.3 ± 0.3 |  |
| [OH2+][BH2-]CF | +17.3 ± 0.3 | addition |
| BOC.F | -1.7 ± 0.3 |  |

From NC1=C2C(S)N2N1.OC(Br)CCCl

| product | reaction energy (kcal/mol) | kind |
|---|---|---|
| NC1=[NH+]N2[C@@H](S)[C@@H]12.O=CCCCl.[Br-] | -47.1 ± 1.0 | loss of bromide |

From C=COC.CC(C)(C)CF

| product | reaction energy (kcal/mol) | kind |
|---|---|---|
| C[OH+][CH-]CCC(C)(C)CF | +66.5 ± 0.7 | addition |
| COCCC(F)C(C)(C)C | -21.5 ± 0.7 | addition |
| COCCCC(C)(C)CF | -17.9 ± 0.7 | addition |